Dissociation: 5 computed examples (gas phase, electronic energies; products in contact; from a machine-learned potential, ±3 kJ/mol)

reaction energy, barrier in kJ/mol
COCN(N)C(N)OC=O | COCN(N)C=[NH2+].O=C[O-] | 25 | 55
C[C@@]1(SN(N)S)C[C@H]1N | C[C@@]1(SN=[NH2+])C[C@H]1N.[SH-] | 101 | 128
COCCC(N)(Cl)/C=N/N | COCC/C(N)=C/N=[NH2+].[Cl-] | 19 | 70
C/C=N/C=C(/CO)C(N)Br | C/C=N/C=C(\C=[NH2+])CO.[Br-] | 39 | 87
CN[C@@H](Cl)[C@H](C)C(O)=C=S | C/[NH+]=C/C(C)C(O)=C=S.[Cl-] | 21 | 57